Calculated reaction energies (gas phase, electronic energies; reactants and products apart; closed-shell steps only; ±0.03 eV)

Start: C#CC#CCN[SiH](C)O
1. C#C/C=C1\CN[SiH](C)O1; reaction energy -0.85 eV
2. C#CC#C.C=N[SiH](C)O; reaction energy 1.27 eV
3. C[SiH](O)[NH+]1C=C=C=[C-]C1; reaction energy 3.19 eV  (ring closure (ring of 6))
4. C#C[C@H]1C=CN[Si@@H](C)O1; reaction energy -0.71 eV
5. C=C=C=C1CN1[SiH](C)O; reaction energy 0.67 eV
6. C#C/C=C1\CN1[SiH](C)O; reaction energy 0.28 eV

* * *

Start: CCN1N=C1C.O=C[SiH]1CC1
1. C=C1N(CC)N1C(O)[SiH]1CC1; reaction energy -0.68 eV  (addition)

* * *

Start: CC(=C=C(C)CCO)C#CBr
1. CC1=C(C(/C)=C\CO)/C1=C/Br; reaction energy -0.17 eV
2. CC1=C(C(/C)=C/CO)/C1=C/Br; reaction energy -0.13 eV
3. C=C(/C=C(/C)C#CBr)CCO; reaction energy -0.55 eV  ([1,3] hydrogen shift)
4. C=CC(C)=C=C(C)C#CBr.O; reaction energy 0.45 eV  (loss of water)

* * *

Start: CC/C=N/C(C=S)C(C)=N
1. CCC1N=C(C(C)=N)CS1; reaction energy -1.17 eV
2. CC/C=N/C1=C(C)NSC1; reaction energy -0.25 eV
3. C=C1N[C@H](CC)N[C@@H]1C=S; reaction energy -0.22 eV
4. C=C1NSCC1/N=C/CC; reaction energy 0.06 eV
5. CC/C=N/C1=CSNC1C; reaction energy -0.13 eV
6. C=C=N.CCC/N=C/C=S; reaction energy 1.39 eV
7. C.CC/C=N/C(C#N)C=S; reaction energy 0.44 eV  (loss of methane)